Addition, calculated reaction energy and barrier (electronic energies, gas phase; relative to separate molecules; closed-shell steps only)

(reaction energy, barrier; kJ/mol)
- C#CC#CN=C.O=CC(Cl)CS → C#CC(=C=NC)C(=O)C(Cl)CS: -179 ± 4, 179 ± 4
- NCC(O)(F)S.SC1CC=CO1 → NC[C@@](O)(F)S[C@H]1CO[C@H](S)C1: -82 ± 4, 223 ± 4
- N=C=CCC=O.O=C=C=NSS → N=C=CC(C=O)C(=O)/C=N/SS: -214 ± 4, 101 ± 9
- CC(O)C(=O)Br.NCOC=S → C[C@@H](O[C@H](S)OCN)C(=O)Br: -3 ± 3, 158 ± 3
- C/C=N\C(F)=S.NC/C(S)=C/Cl → C[C@@H](NC(F)=S)[C@@H](Cl)C(=S)CN: -137 ± 4, 72 ± 4
- C#CPC.CC(O)C(F)F → C=C(CC(O)C(F)F)PC: -135 ± 3, 357 ± 9